Substituent effects on [R]CC=O with ethanol, calculated (gas phase, no zero-point energy; relative to separate molecules; closed-shell steps only; lowest routes found; machine-learned potential)

R = methoxycarbonyl: CCO.COC(=O)CC=O → CCOC=O.COC(C)=O

barrier, kcal/mol
CCO.COC(=O)CC=O → CCOC=O.COC(C)=O: 59.2 ± 0.4
C#CCC=O.CCO → C#CC.CCOC=O: 60.4 ± 0.3
CCO.O=CCC(F)F → CC(F)F.CCOC=O: 62.3 ± 0.7
CC=O.CCO → C.CCOC=O: 66.4 ± 0.2
CCO.O=CCS → CCOC=O.CS: 67.3 ± 0.5
CCO.O=CCB(O)O → CB(O)O.CCOC=O: 68.7 ± 0.6
CC(C)CC=O.CCO → CC(C)C.CCOC=O: 69.0 ± 0.4